Calculated reactions, lowest barriers found (electronic energies, gas phase; reactants and products apart; closed-shell steps only; from a machine-learned potential)

Reactant: FC1=C=NNC1.[SiH3][SiH]1C=C1
Product: N#C[C@@]1(F)CN[C@@H]2[C@H]1[Si@H]2[SiH3]
Barrier: 8.7 ± 0.7 kcal/mol
Reaction energy: -117.7 ± 0.7 kcal/mol

Reactant: FC1=C=NNC1.[SiH3][SiH]1C=C1
Product: FC1=CN([Si]2([SiH3])C=C2)NC1
Barrier: 9.3 ± 2.1 kcal/mol
Reaction energy: -88.3 ± 0.7 kcal/mol


Reactant: CSN(CCl)CC(C)=C=O
Product: C=C(C)C(=O)Cl.C=NSC
Barrier: 42.0 ± 0.7 kcal/mol
Reaction energy: 5.6 ± 0.7 kcal/mol

Reactant: CSN(CCl)CC(C)=C=O
Product: CS/[N+](=C\Cl)C/C(C)=C/[O-]
Barrier: 54.6 ± 0.7 kcal/mol
Reaction energy: 48.8 ± 0.7 kcal/mol

Reactant: CSN(CCl)CC(C)=C=O
Product: C=S.CC(=C=O)CNCCl
Barrier: 61.6 ± 0.7 kcal/mol
Reaction energy: 18.5 ± 0.7 kcal/mol


Reactant: CC(N)NF.CC1C=C1O
Product: C[C@@H](NF)N[C@H]1[C@H](C)[C@@H]1O
Barrier: 85.7 ± 0.7 kcal/mol
Reaction energy: -41.1 ± 0.7 kcal/mol


Reactant: CC(C)CP(C)C(N)O
Product: CC(C)CP(C)C=O.N
Barrier: 41.5 ± 0.6 kcal/mol
Reaction energy: 10.6 ± 0.6 kcal/mol

Reactant: CC(C)CP(C)C(N)O
Product: CPCC(C)C.NC=O
Barrier: 47.9 ± 0.6 kcal/mol
Reaction energy: 2.0 ± 0.6 kcal/mol

Reactant: CC(C)CP(C)C(N)O
Product: CC(C)CP(C)C=N.O
Barrier: 56.8 ± 0.6 kcal/mol
Reaction energy: 13.0 ± 0.6 kcal/mol

Reactant: CC(C)CP(C)C(N)O
Product: CC(C)CP(C)(N)=CO
Barrier: 74.8 ± 0.8 kcal/mol
Reaction energy: 24.7 ± 0.6 kcal/mol